Addition: 5 computed examples (gas phase, electronic energies; relative to separate molecules; machine-learned potential)

(barrier, reaction energy; kcal/mol)
BrC1=CC=C=N1.C=C(O)C(C)=N → C/C([NH-])=C(\O)CC1(Br)C=CC#[N+]1: 9.1 ± 2.4, -20.1 ± 2.2
CC(=C=N)C#N.N=c1ocno1 → CC(C#N)(C#N)C1NOC(=N)O1: 18.6 ± 0.8, -22.3 ± 0.8
C/C(F)=C/N.CC#CC(=N)Cl → CC(=C=C([NH-])Cl)C(C)(F)C=[NH2+]: 26.2 ± 0.8, +22.9 ± 0.8
C=C(Br)C(N)=O.CC(=S)C(O)Cl → C=C(S[C@@](C)(Br)C(N)=O)[C@@H](O)Cl: 26.9 ± 0.8, -15.6 ± 0.8
CC(=O)OS.COC1(C)CN1 → CO[C@@]1(C)CN1[C@@](C)(O)OS: 35.6 ± 0.8, -1.1 ± 0.8